Computed reactant, transition state and product (electronic energies, gas phase; ±3 kJ/mol)

CNC/C=C\C(=O)SC → C=CCC(=O)SC.C=N

20
reactant, positions in Å
C 2.902 -0.464 0.192
N 1.955 0.504 0.719
C 0.983 -0.071 1.636
C 0.186 -1.240 1.100
C -0.806 -1.188 0.198
C -1.305 0.057 -0.417
O -0.783 1.148 -0.326
S -2.797 -0.204 -1.337
C -3.079 1.484 -1.881
H 2.444 -1.283 -0.378
H 3.612 0.045 -0.456
H 3.461 -0.904 1.019
H 1.446 0.947 -0.034
H 1.520 -0.400 2.528
H 0.303 0.726 1.933
H 0.442 -2.224 1.475
H -1.309 -2.099 -0.103
H -3.889 1.451 -2.604
H -2.175 1.873 -2.341
H -3.355 2.109 -1.037

20
transition state, 227 kJ/mol above the reactant
C 2.254 -0.432 -0.036
N 2.272 0.280 1.113
C 0.556 0.109 2.176
C -0.021 -1.031 1.652
C -0.292 -1.125 0.269
C -0.868 0.035 -0.473
O -0.528 1.189 -0.332
S -2.117 -0.455 -1.627
C -2.508 1.162 -2.308
H 1.003 -0.950 -0.176
H 2.309 0.102 -0.980
H 2.766 -1.390 0.000
H 2.060 1.247 0.877
H 0.932 0.086 3.188
H 0.252 1.072 1.797
H 0.098 -1.966 2.184
H -0.632 -2.086 -0.104
H -3.329 1.018 -3.003
H -1.645 1.569 -2.826
H -2.804 1.835 -1.509

20
product, 53 kJ/mol relative to the reactant
C 3.273 0.278 -0.471
N 2.889 -0.030 0.700
C -0.696 0.064 2.358
C -0.386 -1.109 1.811
C -0.299 -1.404 0.337
C -0.656 -0.216 -0.522
O 0.054 0.759 -0.638
S -2.221 -0.353 -1.321
C -2.250 1.244 -2.147
H 0.726 -1.691 0.088
H 2.664 0.855 -1.169
H 4.253 -0.047 -0.807
H 1.954 0.348 0.856
H -0.730 0.174 3.431
H -0.913 0.939 1.762
H -0.161 -1.951 2.453
H -0.945 -2.250 0.093
H -3.206 1.316 -2.657
H -1.435 1.307 -2.861
H -2.154 2.040 -1.414

Bond lengths, start to saddle to product (Å; atoms in order): C1-H10 1.10, 1.36, 3.27; N2-C3 1.46, 2.03, 3.95; C5-H10 3.30, 1.38, 1.09